Calculated relative energies of isomers, kcal/mol (electronic energies, gas phase; best shapes found; ±0.6 kcal/mol)

C/N=C(/C=N)C[SiH3]  0.0
CN1NC=C1C[SiH3]  40.6
C[N+]1=NC[C-]1C[SiH3]  55.3
CN1N[C]C1C[SiH3]  74.2

---

C=C=C=C(CC)C(C)=O  0.0
C=C=C=C(CC)C(=C)O  11.0
C=C1OC1(C#CC)CC  26.1
CCC1=C(O)CCC#C1  30.1

---

C1CC2=C(SCN2)SS1  0.0
N=CC1=C(S)SSCC1  3.5
S=C1SSCCC12CN2  15.1
S=CCC1(C(=S)S)CN1  37.5
S[C@]12SSCC[C@]13CN32  38.8
C=CC1(C(=S)S[S-])C[NH2+]1  46.9

---

CC/C=C1/CNC1=O  0.0
C/C=C/C(=C=O)CN  12.3
CC1C=C(CN)C1=O  12.8
CCC1C(=O)/C1=C/N  32.2
C=CC1C(O)=C1CN  53.9

---

C[C@H]1N(N)CO[C@]1(F)C=O  0.0
CCN(N)[C@H]1O[C@@]1(F)C=O  25.2
CCN(N)COC(F)=C=O  40.4

---

O/C=C(\C=C=S)CO  0.0
O/C=C\C(=C=S)CO  0.2
OC[C@]12C(=S)[C@@H]1[C@@H]2O  21.1

---

BrC1CCCCCC12CC2  0.0
C=CC(CCCC)C(=C)Br  13.5
C=C(Br)C1(CCCC)CC1  16.6

---

C=C1CSC2=CCCC2C1  0.0
C=C1CC(=C)C(=S)C(C)C1  9.1
C=C[C@]12S[C@H]1C(=C)C[C@H]2C  10.1
C=C=C1SCC(=C)CC1C  26.2
C=C(C=S)CC(C)C#CC  38.5
C=CCC(=C)CSC#CC  49.1

---

COC(=O)C(C)(Cl)CS  0.0
COC(C)(CS)C(=O)Cl  14.7
CO[C@]1(O)SC[C@]1(C)Cl  20.5

---

CC1(C)C=NCCC1=O  0.0
CC1C=NCCC(=O)C1  4.2
CC1=CNCCC(O)=C1  10.5
C[C@]12C=NCC[C@@]1(O)C2  19.2
CC/N=C\C1(C)CC1=O  45.3